Isomers by computed energy, kJ/mol (electronic energies, gas phase; best shapes found; ±4 kJ/mol)

isomer,energy
O=NOCOC(=S)CCC(=O)O,0
O=C(O)CCC(=S)OC[N+](=O)[O-],7
O=NOC1(O)CCC(=S)OCO1,56
O=NCOC(CCC(=O)O)=S=O,66
O=C(O)CCC(=S)O/C=[N+](\[O-])O,81